Loss of ethylene: 6 computed examples (gas phase, no zero-point energy; products apart; closed-shell steps only; machine-learned potential)

barrier, reaction energy in kcal/mol
C=C=C(C)C(=O)OCC → C=C.C=C=C(C)C(=O)O: 53.7 ± 0.4, 18.0 ± 0.4
C=C1[C@@H](C)C[C@]1(N)CCC → C=C.C=C1[C@@H](C)C[C@@]1(C)N: 115.8 ± 0.7, 25.5 ± 0.7
CC=C=C(CCS)SCC → C/C=C/C(=S)CCS.C=C: 44.5 ± 0.7, 9.1 ± 0.7
CC=C=C(CCS)SCC → C/C=C\C(=S)CCS.C=C: 45.5 ± 0.7, 13.1 ± 0.7
C=C(O)C(CC)CCN → C/C(O)=C\CCN.C=C: 59.2 ± 0.6, 24.9 ± 0.6
CCC1(C)OCC=C1C → C=C.CC1=C(C)OCC1: 61.9 ± 0.4, 26.1 ± 0.4